Calculated reactions (gas phase, electronic energies)

F[C@H:1]1[O:2][C@H:3](Cl)C(=[S:4])[S:5]1>>Cl[CH:3]1C(=[S:5])[S:4]1.F[CH:1]=[O:2]
broken C1–S5, O2–C3; formed C3–S4
Ea = 46.6 ± 0.6 kcal/mol

S=[C:3]1[C@@H](Cl)O[C@H:2]([F:1])[S:4]1>>S=[C:3](C(Cl)O[CH:2]=[S:4])[F:1]
broken F1–C2, C3–S4; formed F1–C3
Ea = 57.1 ± 0.6 kcal/mol

F[C@H]1O[C@H:1](Cl)C(=[S:2])S1>>FC1O[C:1](Cl)=C([SH:2])S1
broken C1–H3; formed S2–H3
Ea = 68.3 ± 0.6 kcal/mol

F[C@H:1]1O[C@H](Cl)[C:2](=S)[S:3]1>>F[C:1](OC(Cl)[CH:2]=S)=[S:3]
broken C1–H4, C2–S3; formed C2–H4
Ea = 75.7 ± 0.6 kcal/mol

F[C@H]1O[C@H:1](Cl)[C:2](=S)[S:3]1>>FC(O[C:1](Cl)=[C:2]=S)[SH:3]
broken C1–H4, C2–S3; formed S3–H4
Ea = 76.5 ± 2.1 kcal/mol